Calculated reaction energies (gas phase, electronic energies; products apart; closed-shell steps only; from a machine-learned potential, ±3 kJ/mol)

{
  "reactant": "N#CC[C@@H]1NC(=O)[C@@H]1B(O)O",
  "reactions_kj_mol": [
    {
      "product": "N#CC/C=C\\B(O)O.N=C=O",
      "reaction_energy": 61,
      "type": "retro-[2+2] cycloaddition"
    },
    {
      "product": "C=C=N.O=C1N=CC1B(O)O",
      "reaction_energy": 266
    },
    {
      "product": "N=C=C[C@@H]1NC(=O)[C@@H]1B(O)O",
      "reaction_energy": 120
    }
  ]
}


{
  "reactant": "O=C1CC(c2ccco2)N1",
  "reactions_kj_mol": [
    {
      "product": "C=C([O-])/[NH+]=C/c1ccco1",
      "reaction_energy": 116,
      "type": "ring opening"
    },
    {
      "product": "OC1=NC(c2ccco2)C1",
      "reaction_energy": 64,
      "type": "[1,3] hydrogen shift"
    },
    {
      "product": "C=C1NC=C2OC=CC2O1",
      "reaction_energy": 137,
      "type": "[3,3] sigmatropic shift"
    },
    {
      "product": "NC(C=C=O)c1ccco1",
      "reaction_energy": 69
    },
    {
      "product": "N=C(CC=O)c1ccco1",
      "reaction_energy": 32
    },
    {
      "product": "CC(N=C=O)c1ccco1",
      "reaction_energy": -33
    }
  ]
}